[R]C=CC(=O)OC with ammonia (addition): calculated barriers for 6 substituents R (electronic energies, gas phase; relative to separate molecules; closed-shell steps only; lowest routes found; from a machine-learned potential, ±0.6 kcal/mol)

R = silyl: COC(=O)/C=C/[SiH3].N → COC(=O)C(N)C[SiH3]

barrier, kcal/mol
C=C(C)/C=C/C(=O)OC.N → C=C(C)CC(N)C(=O)OC: 53
C=CC(=O)OC.N → COC(=O)C(C)N: 54
COC(=O)/C=C/[SiH3].N → COC(=O)C(N)C[SiH3]: 49
COC(=O)/C=C/CC#N.N → COC(=O)C(N)CCC#N: 55
COC(=O)/C=C/c1ccco1.N → COC(=O)C(N)Cc1ccco1: 57
COC(=O)/C=C/F.N → COC(=O)C(N)CF: 60